Isomers by computed energy, kJ/mol (gas phase, no zero-point energy; best shapes found; from a machine-learned potential, ±3 kJ/mol)

CC(C)CC(=O)C(N)=O < CC(C)CC(=O)C(=N)O < C[C@H]1C[C@](O)(C(=N)O)C1
0, 56, 116

N#CC(=O)C(/C=N/CN)=C/N < N#CC(=O)/C(C=N)=C/NCN < N=C1N=C/C(=C\NCN)C1=O < N#CC(=O)C1(/C=N/CN)CN1 < N#C/C([O-])=C(C=N)/C=N/C[NH3+]
0, 5, 25, 140, 189

N[C@@H]1CC[C@@H](CC=O)S1 < NC(=S)CC[C@H]1C[C@H]1O < C=CC1CCC(N)S1=O < C=C1CCCC(N)SO1 < C=C1CCC(N)SOC1 < NC1CC/C=C\COS1 < N[C@@H]1CC[C@H]2C[C@H]2OS1 < N=CCC[C@H]1C[C@H]1OS < NC(CCC1C=C1)SO
0, 68, 98, 100, 110, 125, 149, 217, 296

O=C1C[C@@]2(F)CC[C@@H]1C2 < CC1CC/C(=C\F)C1=O < O=CC1(CF)CC=CC1 < O=C1[C@@H]2CC[C@@]1(CF)C2 < C=C(CF)CCC=C=O < C=CCCC(=C=O)CF
0, 49, 87, 116, 162, 166

CCC(CBr)C(=S)Cl < CSC(C)(Cl)/C=C/Br ≈ CS/C(=C/CBr)CCl < CS[C@]1(Cl)C[C@@H](Br)C1 < CS[C@@]1(Cl)C[C@@H]1CBr
0, 27, 27, 29, 54

FC1(S)CCOC1 < FC1(CS)CCO1 < OCC/C(F)=C\S < OC/C=C(/F)CS
0, 23, 35, 45